Computed reactions and their energies (gas phase, no zero-point energy; reactants and products apart; machine-learned potential, ±2 kJ/mol)

C[BH:2]C.ClC[CH2:1]Br → C[B:2](C)[CH:1](Br)CCl.[H:3][H:4] (exchange): broken C1–H3, B2–H4; formed C1–B2, H3–H4; energy change -4 kJ/mol

C[BH:2]C.Cl[CH2:1]CBr → C[B:2](C)[CH:1](Cl)CBr.[H:3][H:4] (exchange): broken C1–H3, B2–H4; formed C1–B2, H3–H4; energy change 2 kJ/mol

C[BH:3][CH3:2].Cl[CH2:1]CBr → C[BH:3][CH:1](Cl)CBr.[CH4:2] (exchange): broken C1–H4, C2–B3; formed C1–B3, H4–C2; energy change -12 kJ/mol

BrC[CH2:1][Cl:2].C[BH:3]C → BrC[CH3:1].C[B:3](C)[Cl:2] (exchange): broken C1–Cl2, B3–H4; formed C1–H4, Cl2–B3; energy change -168 kJ/mol

C[BH:3]C.ClC[CH2:1][Br:2] → C[B:3](C)[Br:2].ClC[CH3:1] (exchange): broken C1–Br2, B3–H4; formed C1–H4, Br2–B3; energy change -151 kJ/mol

C[BH:3]C.C[C:1](CCBr)=[O:2] → C[CH:1](CCBr)[O:2][B:3](C)C (addition): broken B3–H4; formed C1–H4, O2–B3; energy change -216 kJ/mol

C[BH:3][CH3:4].C[C:1](CCBr)=[O:2] → C[C:1](CCBr)([O:2][BH:3]C)[CH3:4] (two become one): broken B3–C4; formed C1–C4, O2–B3; energy change -177 kJ/mol

C[BH:2]C.O=C(CCBr)[CH3:1] → C[B:2](C)[CH2:1]C(=O)CCBr.[H:3][H:4] (exchange): broken C1–H3, B2–H4; formed C1–B2, H3–H4; energy change 4 kJ/mol

CC(=O)[CH2:1]CBr.C[BH:3][CH3:2] → CC(=O)[CH:1](CBr)[BH:3]C.[CH4:2] (exchange): broken C1–H4, C2–B3; formed C1–B3, H4–C2; energy change -11 kJ/mol

C[BH:3]C.C[C:2](=O)[CH2:1]CBr → C[B:3](C)[CH2:1]CBr.C[CH:2]=O (exchange): broken C1–C2, B3–H4; formed C1–B3, C2–H4; energy change -19 kJ/mol